Reactions found by calculation (gas phase, electronic energies; relative to separate molecules; ±0.8 kcal/mol)

reactant: CC#CS[CH:2]=[CH2:1].O[NH:3]C#[C:4]Cl
product: CC#CS[CH:2]([CH3:1])[C:4](Cl)=C=[N:3]O
bonds: broken N3-H5; formed C1-H5, C2-C4
barrier: 22.6 kcal/mol
reaction energy: -49.6 kcal/mol

reactant: C=CS[C:1]#[C:2]C.O[NH:3]C#[C:4]Cl
product: C=CS/[C:1](=[CH:2]\C)[C:4](Cl)=C=[N:3]O
bonds: broken N3-H5; formed C1-C4, C2-H5
barrier: 25.4 kcal/mol
reaction energy: -60.7 kcal/mol

reactant: C=CS[C:1]#[C:2]C.ClC#CN[OH:3]
product: C=CS/[CH:1]=[C:2](\C)[O:3]NC#CCl
bonds: broken O3-H4; formed C1-H4, C2-O3
barrier: 46.4 kcal/mol
reaction energy: -28.6 kcal/mol

reactant: C=CS[C:1]#[C:2]C.ClC#CN[OH:3]
product: C=CS/[C:1](=[CH:2]\C)[O:3]NC#CCl
bonds: broken O3-H4; formed C1-O3, C2-H4
barrier: 57.3 kcal/mol
reaction energy: -27.3 kcal/mol